Loss of water, calculated (electronic energies, gas phase; products apart; closed-shell steps only; from a machine-learned potential)

(reaction energy, barrier; kcal/mol)
CO[C@H]1C[C@]2(O)COCN12 → COC1C=C2COCN21.O: 42.3 ± 0.7, 81.9 ± 0.7
CCOCCC(NO)OC → CCOCCC(=N)OC.O: -38.4 ± 0.7, 63.0 ± 0.7
CC1=C(C#CO)[C@H](O)[C@@H](O)C1 → CC1=CC(O)C=C1C#CO.O: 14.9 ± 0.5, 66.9 ± 0.5
CNS[C@]1(O)CC[C@H]1C → CNSC1=CCC1C.O: 18.1 ± 0.6, 70.8 ± 0.6
C[C@H](O)[C@@H](C)N(C)N → C=CC(C)N(C)N.O: 16.7 ± 0.6, 73.5 ± 0.6
CCC(C)(O)OCCSC → C/C=C(/C)OCCSC.O: 19.9 ± 0.7, 65.7 ± 0.7
C=NC(C)(O)C(=C)CO → C=NC(=C)C(=C)CO.O: 15.8 ± 0.6, 66.7 ± 0.6
CC(C)=C(NO)P(N)N(C)C → C=C(C)C(=N)P(N)N(C)C.O: -26.6 ± 0.8, 40.6 ± 2.2
C=C(CS)C(C)(O)P → C=C(CS)C(C)=P.O: 8.8 ± 0.6, 53.7 ± 0.6
CC[C@]1(C)C[SiH2]N(O)[C@@H]1C → CC[C@]1(C)C[SiH]=N[C@@H]1C.O: -0.1 ± 0.7, 67.2 ± 0.7
O=C(O)C1(S)CO1 → O.O=C1SC12CO2: 39.8 ± 0.5, 49.6 ± 0.5
C/C(S)=C\CC(N)O → C/C(S)=C\C=C/N.O: 10.8 ± 0.6, 58.9 ± 0.6
C=C[C@H](N)[C@H](O)OCC → C=C/C(N)=C/OCC.O: 12.7 ± 0.6, 70.5 ± 0.6
NC1=N[C@H](N)[C@H](O)C1 → NC1=NC(N)C=C1.O: 14.6 ± 0.6, 60.5 ± 0.6
CC(CBr)OC(O)O → CC(CBr)OC=O.O: -0.9 ± 0.6, 42.1 ± 0.6